Computed reactions and their energies (electronic energies, gas phase; ±0.5 kcal/mol)

CC/C=C/C=C\N
  CCC/C=C\C=N   ΔE = +1.7 kcal/mol
  CC[C@@H]1C=C[C@@H]1N   ΔE = +16.3 kcal/mol